Computed reactant, transition state and product (gas phase, electronic energies; ±0.5 kcal/mol)

NCC1CCCCC1 → C=C1CCCCC1.N (loss of ammonia)

Reactant (Å):
C -1.5 1.5 0.0
C -0.8 0.5 1.0
C -0.2 -0.6 0.3
C 0.8 -0.1 -0.7
C 0.2 0.9 -1.7
C -0.4 2.0 -1.0
C 0.4 -1.6 1.3
N 0.9 -2.8 0.6
H -1.9 2.4 0.6
H -2.3 1.0 -0.5
H -0.1 1.1 1.6
H -1.6 0.2 1.7
H -1.0 -1.2 -0.3
H 1.7 0.4 -0.2
H 1.3 -1.0 -1.3
H -0.5 0.4 -2.3
H 1.0 1.2 -2.4
H 0.3 2.6 -0.4
H -0.9 2.7 -1.7
H -0.3 -1.9 2.0
H 1.2 -1.1 1.8
H 1.8 -2.6 0.1
H 1.2 -3.5 1.3

Transition state (Å), 74.9 kcal/mol above it:
C -1.5 1.4 0.1
C -0.7 0.5 1.1
C 0.1 -0.5 0.3
C 1.1 0.3 -0.7
C 0.3 1.1 -1.6
C -0.6 2.1 -0.9
C 0.8 -1.5 1.1
N 0.3 -2.8 0.5
H -2.1 2.1 0.6
H -2.2 0.7 -0.5
H -0.1 1.2 1.7
H -1.4 -0.0 1.8
H -0.4 -2.1 -0.2
H 1.8 0.9 -0.1
H 1.7 -0.5 -1.2
H -0.3 0.4 -2.3
H 0.9 1.6 -2.3
H -0.0 2.8 -0.4
H -1.2 2.7 -1.6
H 0.5 -1.5 2.2
H 1.9 -1.6 1.1
H 1.0 -3.3 -0.0
H -0.2 -3.5 1.1

Product (Å), at +12.0 kcal/mol:
C -1.3 1.9 0.3
C -0.5 1.1 1.3
C 0.4 0.1 0.5
C 1.3 0.8 -0.4
C 0.5 1.7 -1.4
C -0.4 2.7 -0.7
C 0.4 -1.2 0.7
N -0.2 -4.9 0.0
H -1.9 2.6 0.9
H -2.0 1.3 -0.3
H 0.1 1.7 1.9
H -1.2 0.5 1.9
H -0.9 -5.1 -0.7
H 2.0 1.5 0.1
H 1.9 0.1 -1.0
H -0.1 1.0 -2.0
H 1.2 2.2 -2.1
H 0.2 3.4 -0.1
H -1.0 3.3 -1.4
H -0.3 -1.6 1.4
H 1.0 -1.8 0.1
H 0.7 -5.4 -0.3
H -0.5 -5.4 0.8

Bond lengths, start to saddle to product (Å; atoms in order): C3–H13 1.10, 1.80, 5.49; C7–N8 1.46, 1.55, 3.83; N8–H13 2.65, 1.13, 1.01


CCC/C(C)=C(\C)C(C)=O → C=C(CCC)/C(C)=C(/C)O ([1,5] hydrogen shift)

Reactant (Å):
C -1.3 3.1 -1.4
C -1.0 2.0 -0.3
C 0.2 1.2 -0.7
C 0.6 0.2 0.4
C 1.2 0.8 1.6
C 0.2 -1.1 0.2
C -0.5 -1.6 -1.0
C 0.6 -2.1 1.2
C 0.6 -3.6 0.8
O 0.9 -1.8 2.4
H -1.4 2.7 -2.4
H -2.3 3.6 -1.2
H -0.5 3.8 -1.4
H -1.0 2.4 0.7
H -1.9 1.3 -0.3
H 0.2 0.8 -1.7
H 1.1 1.9 -0.7
H 0.6 0.7 2.5
H 2.1 0.2 1.8
H 1.5 1.8 1.5
H -1.2 -2.4 -0.8
H 0.2 -1.9 -1.8
H -1.1 -0.8 -1.5
H 1.2 -4.2 1.5
H -0.5 -3.9 0.8
H 0.9 -3.7 -0.2

Transition state (Å), 30.3 kcal/mol above it:
C -1.2 3.1 -1.6
C -1.0 2.1 -0.5
C 0.3 1.2 -0.6
C 0.4 0.3 0.6
C 1.0 0.7 1.7
C 0.0 -1.1 0.4
C -0.8 -1.6 -0.8
C 0.7 -2.0 1.1
C 0.8 -3.5 0.7
O 1.5 -1.7 2.1
H -1.2 2.5 -2.6
H -2.1 3.6 -1.5
H -0.3 3.8 -1.6
H -1.0 2.6 0.5
H -1.9 1.4 -0.5
H 0.3 0.7 -1.6
H 1.1 1.9 -0.6
H 0.5 0.5 2.7
H 1.6 -0.5 2.0
H 1.5 1.7 1.7
H -1.4 -2.4 -0.5
H -0.1 -1.9 -1.6
H -1.4 -0.7 -1.2
H 1.4 -4.0 1.4
H -0.2 -3.9 0.7
H 1.2 -3.6 -0.3

Product (Å), at +10.5 kcal/mol:
C -0.9 3.0 -1.9
C -0.9 2.1 -0.7
C 0.3 1.3 -0.5
C 0.3 0.4 0.7
C 0.5 0.9 1.9
C 0.1 -1.1 0.4
C -1.0 -1.5 -0.6
C 0.8 -2.0 1.0
C 0.7 -3.5 0.7
O 1.8 -1.8 1.9
H -0.8 2.4 -2.8
H -1.8 3.6 -2.0
H 0.0 3.7 -1.9
H -1.0 2.8 0.2
H -1.8 1.5 -0.7
H 0.5 0.7 -1.4
H 1.2 1.9 -0.5
H 0.4 0.3 2.8
H 1.9 -0.8 2.0
H 0.7 1.9 2.0
H -1.6 -2.3 -0.2
H -0.5 -1.8 -1.5
H -1.7 -0.7 -0.8
H 1.3 -4.1 1.5
H -0.3 -3.8 0.8
H 1.1 -3.7 -0.3

Changing bonds at start, saddle and product (Å; atoms numbered as listed): C5–H19 1.09, 1.37, 2.23; O10–H19 2.44, 1.23, 0.97


O/C=C\C=[O+]/c1ccccc1 → OC=C=COC1=C[CH+]C=CC1 ([1,5] hydrogen shift)

Reactant (Å):
C -0.7 1.8 0.2
C 0.7 1.7 0.5
C 1.4 2.8 0.9
O 0.9 4.0 1.1
O -1.4 0.8 -0.2
C -0.8 -0.5 -0.3
C -0.8 -1.3 0.8
C -0.3 -2.6 0.7
C 0.2 -3.1 -0.6
C 0.1 -2.2 -1.7
C -0.4 -1.0 -1.6
H -1.3 2.7 0.2
H 1.2 0.8 0.4
H 2.4 2.7 1.2
H -0.0 4.2 0.9
H -1.2 -0.9 1.7
H -0.2 -3.2 1.5
H 0.5 -4.1 -0.7
H 0.4 -2.6 -2.7
H -0.5 -0.3 -2.5

Transition state (Å), 49.5 kcal/mol above it:
C -0.5 2.0 -0.2
C 0.4 1.8 0.8
C 1.1 2.3 1.8
O 0.6 2.9 2.8
O -1.1 1.1 -1.0
C -0.7 -0.2 -0.9
C -0.3 -0.7 0.4
C 0.2 -2.1 0.4
C 0.4 -2.8 -0.7
C -0.1 -2.2 -2.0
C -0.6 -1.0 -2.1
H -0.8 3.0 -0.6
H 0.5 0.2 0.6
H 2.1 2.3 1.8
H -0.4 3.0 2.8
H -0.9 -0.4 1.2
H 0.5 -2.5 1.4
H 0.8 -3.8 -0.7
H 0.0 -2.8 -2.9
H -0.9 -0.5 -3.0

Product (Å), at +39.6 kcal/mol:
C -0.5 2.2 -0.4
C 0.1 2.2 0.8
C 0.6 2.6 2.0
O 0.0 2.5 3.2
O -0.6 1.1 -1.3
C -0.3 -0.1 -1.0
C 0.2 -0.6 0.3
C 0.5 -2.1 0.4
C 0.3 -2.9 -0.7
C -0.2 -2.3 -1.9
C -0.5 -1.0 -2.1
H -0.9 3.1 -0.8
H 1.2 -0.1 0.5
H 1.7 2.9 2.0
H -0.9 2.3 3.1
H -0.4 -0.3 1.1
H 0.8 -2.4 1.3
H 0.4 -3.9 -0.6
H -0.4 -3.0 -2.8
H -0.9 -0.6 -3.0

Bond lengths, start to saddle to product (Å; atoms in order): C2–H13 1.08, 1.57, 2.53; C7–H13 2.91, 1.27, 1.10